Retro-[2+1] cycloaddition, calculated (gas phase, electronic energies; machine-learned potential, ±2 kJ/mol)

(barrier; kJ/mol)
C[C@@H](O)N[C@H]1CC1=O | C=CNC(C)O.[C-]#[O+] | 149
O=C1NC1CC#CO | N=CCC#CO.[C-]#[O+] | 140
NC1(CO)CC1=O | C=C(N)CO.[C-]#[O+] | 152
CN1[SiH2]C1=O | CN=[SiH2].[C-]#[O+] | 99